Calculated reaction path (gas phase, electronic energies; ±0.5 kcal/mol)

CC1(O)NC=NN1 → C/C(O)=[NH+]/[N-]C=N (ring opening)

Start (Å)
C -1.046 -0.445 -1.203
C -0.211 0.293 -0.183
O -0.444 1.673 -0.383
N 1.211 -0.019 -0.283
C 1.645 -0.276 1.004
N 0.718 -0.412 1.876
N -0.490 -0.065 1.204
H -0.849 -1.512 -1.146
H -2.102 -0.249 -1.024
H -0.797 -0.091 -2.200
H -0.393 2.080 0.487
H 1.753 0.587 -0.876
H 2.689 -0.408 1.238
H -1.154 -0.819 1.305

Saddle point (Å), 32.0 kcal/mol above the start
C -1.395 -0.179 -1.208
C -0.595 0.328 -0.068
O -0.394 1.629 -0.057
N 1.437 -0.280 -0.358
C 1.674 -0.129 0.921
N 0.698 -0.022 1.834
N -0.507 -0.325 1.089
H -1.381 -1.262 -1.234
H -2.419 0.181 -1.109
H -0.976 0.212 -2.129
H 0.092 1.821 0.765
H 2.259 -0.273 -0.944
H 2.674 -0.042 1.333
H -0.637 -1.323 0.979

Product (Å), 12.2 kcal/mol from the start
C -2.053 0.196 -1.067
C -0.931 0.650 -0.220
O -1.003 1.839 0.346
N 2.104 -1.543 0.323
C 2.119 -0.390 0.910
N 1.105 0.506 0.811
N 0.137 -0.041 0.009
H -1.852 -0.793 -1.468
H -2.970 0.172 -0.482
H -2.194 0.897 -1.888
H -0.155 1.915 0.846
H 2.947 -2.064 0.519
H 2.935 -0.029 1.531
H 0.340 -0.978 -0.354

Changing bonds at start, saddle and product (Å; atoms numbered as listed): C2–N4 1.46, 2.14, 3.78